Isomers by computed energy, kJ/mol (gas phase, no zero-point energy; best shapes found; ±3 kJ/mol)

C=C1N=C(N)N(C)C1Cl  0
C=C1NC(=N)N(C)C1Cl  1
C=N/C(N)=N\C(C)=C\Cl  85
C=C1[N-]C(=N)[NH+](C)C1Cl  142
C/N=C(N)/N=C1/CC1Cl  182

C=CCNC(F)C(=O)Br  0
FC1=C(Br)OCCCN1  39
C=CCOC(Br)C(=N)F  41
C=CCO/C(Br)=C(\N)F  90
C=N/C(F)=C(/Br)OCC  93
FC1=[NH+][CH-]CCOC1Br  137